Computed activation energies (electronic energies, gas phase; relative to separate molecules; from a machine-learned potential, ±0.04 eV)

reaction, barrier (eV)
CC1=C(Cl)P1C.Nc1cc(=O)so1>>CP1[C@H](Cl)[C@@]1(C)[C@H]1C(=N)OSC1=O,1.14